Partners for N#Cc1ccc(-c2ccc[nH]2)cc1: lowest computed barriers found (gas phase, no zero-point energy; relative to separate molecules; ±4 kJ/mol)

barrier and reaction energy in kJ/mol
ozone → N#Cc1ccc(C2=C[C@@H]3OOO[C@@H]3N2)cc1   11   -165
hydrogen chloride → N#Cc1ccc(C2(Cl)CC=CN2)cc1   115   30
methylborane → CBC1C=C(C#N)C=C/C1=C1/CC=CN1   149   56
hydroxyborane → N#CC1=CC(BO)C(c2ccc[nH]2)=CC1   184   -7
phosphine → N=C(P)c1ccc(-c2ccc[nH]2)cc1   218   -26